Calculated reactions and barriers (gas phase, no zero-point energy; products apart; machine-learned potential)

C[C@H](C[C@@H:1](C)C=[O:2])[CH:3]=[O:4] → C[C@@H]1C[C:1](C)=C[O:2][C@@H:3]1[OH:4] (rearrangement): broken C1–H5; formed O2–C3, O4–H5; energy change -3.6 ± 0.4 kcal/mol   barrier 37.3 ± 0.4 kcal/mol

C[C@@H](C=O)C[C@@H:1](C)C=[O:2] → CC(C=O)C/[C:1](C)=C\[OH:2] ([1,3] hydrogen shift): broken C1–H3; formed O2–H3; energy change +7.9 ± 0.4 kcal/mol   barrier 74.6 ± 0.4 kcal/mol

C[C@@H](C=O)C[C@@H:2]([CH3:1])[CH:3]=O → CC(C=O)C[CH2:2][C:3](=O)[CH3:1] (rearrangement): broken C1–C2, C3–H4; formed C1–C3, C2–H4; energy change -5.3 ± 0.4 kcal/mol   barrier 78.8 ± 2.0 kcal/mol

C[C@H](C[C@@H](C)[CH:3]=O)[CH:1]=[O:2] → C[C@@H]1C[C@@H](C)[C:3](=O)[C@@H:1]1[OH:2] (rearrangement): broken C3–H4; formed C1–C3, O2–H4; energy change -12.8 ± 0.4 kcal/mol   barrier 82.2 ± 2.0 kcal/mol

C[C@@H](C=O)C[C@@H:2]([CH3:1])[CH:3]=O → CC(C=O)C[CH:2]=[CH2:1].O=[CH2:3] (loss of formaldehyde): broken C1–H4, C2–C3; formed C3–H4; energy change +33.4 ± 0.4 kcal/mol   barrier 83.7 ± 0.5 kcal/mol

C=[C:1]1C=C=[N:2][C:3](=C)[O:4]1 → C=[C:1]=CC#[N:2].C=[C:3]=[O:4] (retro-[4+2] cycloaddition): broken C1–O4, N2–C3; energy change -18.9 ± 0.6 kcal/mol   barrier 25.5 ± 0.6 kcal/mol

C=[C:1]1[CH:2]=C=N[C:3](=C)[O:4]1 → C=[C:1]=[O:4].C=[C:3]=NC#[CH:2] (retro-[4+2] cycloaddition): broken C1–C2, C3–O4; energy change +17.7 ± 0.6 kcal/mol   barrier 45.6 ± 0.6 kcal/mol

C=C1OC(=[CH2:2])N=C=[CH:1]1 → C=C1OC([CH3:2])=NC#[C:1]1 ([1,5] hydrogen shift): broken C1–H3; formed C2–H3; energy change +8.8 ± 0.6 kcal/mol   barrier 85.9 ± 0.6 kcal/mol